Calculated reactions, lowest barriers found (electronic energies, gas phase; relative to separate molecules; products in contact; machine-learned potential)

product, barrier, reaction energy (kJ/mol)

Reactions of C1=CCC=C1.O=C=NCS
O=C1[C@@H]2C=C[C@@H](C2)N1CS	127 ± 3	-66 ± 3  ([4+2] cycloaddition)
O=C(/N=C\S)C1CC=CC1	142 ± 3	-59 ± 3  (addition)
O=C(/N=C\S)C1C=CCC1	152 ± 3	-60 ± 3  (addition)
O=C(/N=C/S)C1C=CCC1	153 ± 3	-59 ± 3  (addition)
C=NC(=O)[C@@H]1CC=C[C@@H]1S	176 ± 3	-32 ± 3
O/C(=N/CS)C1C=CC=C1	178 ± 3	-21 ± 3  (addition)
O=C=N[C@@H](S)[C@@H]1C=CCC1	190 ± 9	-89 ± 3  (addition)
Reactions of C1=CCC=C1.CS(=O)(=O)CN=C=O
CS(=O)(=O)C/N=C1/O[C@@H]2C=C[C@H]1C2	127 ± 4	-5 ± 4  ([4+2] cycloaddition)
C=S(=O)(CN=C=O)OC1C=CCC1	249 ± 4	139 ± 4  (addition)
Reactions of C=[N+]=[N-].COC(=O)CN=C=O
COC(=O)C/N=C(\[O-])C[N+]#N	68 ± 3	53 ± 3  (addition)
COC1(CN=C=O)CN=NO1	88 ± 3	22 ± 3  ([3+2] cycloaddition)
COC1(CN=C=O)N=NCO1	129 ± 3	-33 ± 3  ([3+2] cycloaddition)
COC(=O)C/N=C1\N=NCO1	156 ± 3	-28 ± 3  ([3+2] cycloaddition)
COC(=O)CN1CN=NC1=O	157 ± 3	-116 ± 3  ([3+2] cycloaddition)
Reactions of C#CCCN=C=O.C=[N+]=[N-]
O=C=NCCC1=CCN=N1	59 ± 3	-236 ± 3  ([3+2] cycloaddition)
O=C=NCCC1=CN=NC1	71 ± 3	-221 ± 3  ([3+2] cycloaddition)
C#CCCN1N=NCC1=O	126 ± 3	-88 ± 3  ([3+2] cycloaddition)
C#CCCN1CN=NC1=O	139 ± 3	-117 ± 3  ([3+2] cycloaddition)
Reactions of C=[N+]=[N-].O=C=NCc1ccc(Cl)cc1
O=C=NCC1=CC=C(Cl)[C@@H]2N=NC[C@H]12	100 ± 4	-20 ± 4  ([3+2] cycloaddition)
O=C=NCC1=C[C@@H]2CN=N[C@]2(Cl)C=C1	107 ± 4	-25 ± 4  (cycloaddition)
C#[N+][N-][C@@H]1C=C(Cl)C=C[C@H]1CN=C=O	246 ± 4	154 ± 4  (addition)
Reactions of CC(=O)NCN=C=O.CNC
CC(=O)NC/N=C(/O)N(C)C	126 ± 3	-29 ± 3  (addition)
CC(=O)NC[NH+](C)C.N#C[O-]	179 ± 3	-39 ± 3  (substitution at carbon)